Easiest calculated reactions found for N#CCCCl, by partner (gas phase, electronic energies; relative to separate molecules; products in contact; machine-learned potential)

- methylborane → CBN=CCCCl (barrier 5.2 ± 0.5 kcal/mol, reaction energy -39.1 ± 0.5 kcal/mol)
- dimethylborane → CB(C)/N=C/CCCl (barrier 9.7 ± 0.6 kcal/mol, reaction energy -36.3 ± 0.6 kcal/mol)
- formic acid → N=C(CCCl)OC=O (barrier 22.7 ± 0.6 kcal/mol, reaction energy -1.3 ± 0.6 kcal/mol)
- vinyl alcohol → N=C(CC=O)CCCl (barrier 23.7 ± 0.6 kcal/mol, reaction energy -14.4 ± 0.6 kcal/mol)
- hydrogen bromide → N=C(Br)CCCl (barrier 30.6 ± 0.4 kcal/mol, reaction energy -5.8 ± 0.5 kcal/mol)
- hydrazine → C=CC#N.N[NH3+].[Cl-] (barrier 31.2 ± 0.5 kcal/mol, reaction energy -1.9 ± 0.5 kcal/mol)
- phenol → N=C(CCCl)C1C=CC=CC1=O (barrier 32.5 ± 0.9 kcal/mol, reaction energy 11.2 ± 0.8 kcal/mol)
- boron trifluoride → FB(F)/N=C(\F)CCCl (barrier 33.4 ± 0.6 kcal/mol, reaction energy 11.9 ± 0.6 kcal/mol)
- furan → ClCCC1=N[C@H]2C=C[C@@H]1O2 (barrier 34.9 ± 0.7 kcal/mol, reaction energy 13.6 ± 0.7 kcal/mol)
- pyrrole → ClCCC1=N[C@H]2C=C[C@@H]1N2 (barrier 37.8 ± 0.7 kcal/mol, reaction energy 21.4 ± 0.7 kcal/mol)
- methyl vinyl ether → COC(C)N=C=CCCl (barrier 38.1 ± 0.7 kcal/mol, reaction energy 4.0 ± 0.6 kcal/mol)
- hydrogen cyanide → N=CN=C=CCCl (barrier 45.5 ± 0.5 kcal/mol, reaction energy 18.8 ± 0.5 kcal/mol)
- hydrogen fluoride → N=C(F)CCCl (barrier 45.9 ± 0.4 kcal/mol, reaction energy -4.3 ± 0.4 kcal/mol)